Calculated reaction path (electronic energies, gas phase; machine-learned potential, ±0.6 kcal/mol)

CC(C=N)/N=C/CO → CC1=NC(CO)NC1

Start (Å)
C 2.02 -0.14 1.14
C 0.95 -0.53 0.13
C 0.27 -1.82 0.53
N -0.96 -2.04 0.30
N -0.03 0.54 0.02
C -0.65 0.67 -1.07
C -1.71 1.72 -1.19
O -1.83 2.48 -0.02
H 2.52 0.77 0.82
H 2.76 -0.94 1.24
H 1.56 0.04 2.11
H 1.42 -0.72 -0.84
H 0.93 -2.55 1.00
H -1.22 -2.97 0.62
H -0.47 0.03 -1.94
H -2.66 1.22 -1.42
H -1.48 2.37 -2.03
H -1.22 2.07 0.61

Saddle point (Å), 43.4 kcal/mol above the start
C 2.26 0.18 1.12
C 1.13 -0.16 0.20
C 0.36 -1.38 0.31
N -0.79 -1.17 -0.28
N 0.38 0.81 -0.36
C -0.76 0.17 -0.96
C -2.03 0.98 -0.72
O -2.10 1.39 0.62
H 2.92 0.89 0.63
H 2.83 -0.71 1.40
H 1.86 0.65 2.02
H 1.62 -1.03 -0.63
H 0.65 -2.30 0.80
H -1.40 -1.92 -0.58
H -0.64 -0.02 -2.04
H -2.91 0.39 -0.95
H -2.00 1.84 -1.40
H -1.18 1.59 0.85

Product (Å), -15.8 kcal/mol from the start
C 2.31 0.24 0.88
C 1.04 -0.06 0.16
C 0.25 -1.33 0.38
N -0.79 -1.26 -0.65
N 0.50 0.74 -0.68
C -0.77 0.14 -1.11
C -1.91 0.95 -0.51
O -1.81 1.05 0.90
H 2.68 1.22 0.60
H 3.06 -0.51 0.64
H 2.15 0.20 1.95
H 0.86 -2.23 0.29
H -0.18 -1.31 1.38
H -0.51 -1.85 -1.42
H -0.86 0.18 -2.19
H -2.85 0.45 -0.72
H -1.92 1.95 -0.97
H -1.04 1.59 1.09

Changing bonds at start, saddle and product (Å; atoms numbered as listed): C2-H12 1.10, 1.31, 2.18; C3-H12 2.10, 1.62, 1.09; N4-C6 3.05, 1.51, 1.47